Computed activation energies (gas phase, electronic energies; relative to separate molecules; closed-shell steps only)

{"reactant": "C=C1CON2CCC12", "reactions_kj_mol": [{"product": "C=C(CO)C1CC=N1", "barrier": 244, "error": 2}]}

---

{"reactant": "CO/C=C/OOCl", "reactions_kj_mol": [{"product": "COC(C=O)OCl", "barrier": 13, "error": 2, "type": "[1,3] shift of a group"}]}

---

{"reactant": "CN.CP(C)CN=C=O", "reactions_kj_mol": [{"product": "CN/C(O)=N\\CP(C)C", "barrier": 143, "error": 3, "type": "addition"}]}

---

{"reactant": "N=C(Cl)C#CC(=O)F", "reactions_kj_mol": [{"product": "[NH+]#CC(Cl)=C=C([O-])F", "barrier": 185, "error": 2, "type": "[1,2] shift of a group"}, {"product": "Cl.N#CC#CC(=O)F", "barrier": 206, "error": 2, "type": "loss of hydrogen chloride"}, {"product": "N=C(Cl)C1=C(F)C1=O", "barrier": 249, "error": 2}, {"product": "N=C(Cl)C(F)=C=C=O", "barrier": 259, "error": 2, "type": "[1,3] shift of a group"}, {"product": "O=C(F)/C=C1N=C/1Cl", "barrier": 375, "error": 2}, {"product": "C#CC(=O)F.N#CCl", "barrier": 411, "error": 2}]}

---

{"reactant": "CB/C(OCF)=C1/CN1S", "reactions_kj_mol": [{"product": "C=C(N=[SH+])/C(=[BH-]\\C)OCF", "barrier": 99, "error": 9, "type": "ring opening"}]}

---

{"reactant": "CC(=O)OCN=C=O.F", "reactions_kj_mol": [{"product": "CC(=O)OCNC(=O)F", "barrier": 125, "error": 3, "type": "addition"}, {"product": "CC(O)(F)OCN=C=O", "barrier": 141, "error": 3, "type": "addition"}, {"product": "CC1(F)OCNC(=O)O1", "barrier": 149, "error": 3}, {"product": "CC(=O)F.O=C=NCO", "barrier": 158, "error": 3}, {"product": "CC(=O)OC/N=C(/O)F", "barrier": 163, "error": 3, "type": "addition"}]}